Calculated reactions, lowest barriers found (gas phase, no zero-point energy; relative to separate molecules; from a machine-learned potential, ±2 kJ/mol)

Start: Cl.ClCc1ccco1

| product | barrier (kJ/mol) | reaction energy (kJ/mol) |
|---|---|---|
| ClCC1(Cl)C=CCO1 | 121 | -7 |
| ClC[C@H]1C=C[C@H](Cl)O1 | 140 | -5 |
| ClCC1(Cl)CC=CO1 | 154 | -8 |
| ClCC1=CCC(Cl)O1 | 163 | -11 |

Start: Brc1ccco1.Cl

| product | barrier (kJ/mol) | reaction energy (kJ/mol) |
|---|---|---|
| ClC1(Br)C=CCO1 | 123 | -8 |
| Cl[C@H]1C=C[C@H](Br)O1 | 136 | -23 |
| ClC1C=C(Br)OC1 | 139 | -8 |
| Cl[C@H]1C=CO[C@@H]1Br | 155 | -23 |
| ClC1(Br)CC=CO1 | 162 | -7 |
| ClC1CC=C(Br)O1 | 166 | -12 |